Addition: 15 computed examples (gas phase, electronic energies; relative to separate molecules; closed-shell steps only)

(reaction energy; kJ/mol)
Br.OCB(O)O>>OC[B-](O)([OH2+])Br  26 ± 2
C=P.CS(=O)CO>>CPO[S+](C)[CH-]O  -36 ± 2
CC(=O)CCO.F>>CC(O)(F)CCO  -34 ± 2
CSC(=O)CS.NPC#CCO>>CSC(=O)CS/C(=C/PN)CO  -146 ± 4
C=C/C=C/OC.OCC1CC1>>C/C=C\C(OC)OCC1CC1  -65 ± 2
C1=CCC=C1.CC(=O)OCO>>C=C(OCO)OC1C=CCC1  81 ± 2
C=P.N#Cc1ccc(CO)cc1>>C=PC1CC(C#N)=CC=C1CO  14 ± 4
COC(=O)CO.c1cc[nH]c1>>CO[C@@](O)(CO)[C@@H]1C=CN=C1  70 ± 3
C=CC=C.CC(C)CO>>C=CC(C)OCC(C)C  -65 ± 2
BO.OCc1ccco1>>BO[C@@H]1C=C[C@@H](CO)O1  -3 ± 3
C=CC(=C)OC.COCO>>C=C[C@@](C)(OC)[C@@H](O)OC  -88 ± 2
C=CC(=C)C.OCCO>>C=C(C)C(C)OCCO  -54 ± 2
C=C(C)C=N.CC(C)C(O)S>>CC(C)[C@@H](O)SC[C@H](C)C=N  -65 ± 3
C#N.NC(=O)CO>>N=CNC(=O)CO  -37 ± 2
C#N.OCBr>>C=NOCBr  107 ± 2